Ring closure (ring of 4), calculated reaction energy and barrier (electronic energies, gas phase; closed-shell steps only; ±0.6 kcal/mol)

reaction energy, barrier in kcal/mol
C=C(/C=C/C)C(F)CCl → C[C@H]1C=C([C@@H](F)CCl)C1: 10, 45
C1=NC=NSCC1 → C1=NC2CCSN12: 7, 70
C/C([SiH3])=N\C1=CCC1 → C[C@]1([SiH3])N=C2CC[C@@H]21: 24, 51
CCCN=C=NC(C)=S → CCC/N=C1/N=C(C)S1: 1, 8
C=NC(=C)C(C)B(C)NCC → CCNB(C)C(C)C1=NCC1: 0, 40
C=C(/C=C\N)C(C)(Br)NO → C[C@](Br)(NO)C1=C[C@H](N)C1: 11, 55
CC/C(CF)=N\C(O)=S → CCC1(CF)N=C(O)S1: 3, 26
C=CC=C=C(F)OCF → FCO/C(F)=C1\C=CC1: -6, 38
C=C=NC(=C)C=C → C=CC1=NC(=C)C1: -5, 36
C=NC(=C=S)C1=CC1 → S=C1CN=C1C1=CC1: -3, 29